Computed reactions, easiest found (electronic energies, gas phase; ±0.5 kcal/mol)

# CC1=N[C@@H]2O[C@@H]2C1
→ C=C(C)/N=C\C=O: barrier 42.0 kcal/mol, energy change +4.6 kcal/mol
→ CC1=CC(O)C=N1: barrier 58.8 kcal/mol, energy change -6.3 kcal/mol
→ CC1C=COC=N1: barrier 61.9 kcal/mol, energy change -9.6 kcal/mol